Calculated relative energies of isomers, kJ/mol (gas phase, electronic energies; best shapes found)

isomer,energy
C=CC(=O)SC(C)C,0
C=CC(=S)OC(C)C,39 ± 2
C=C=C(O)SC(C)C,147 ± 2

isomer,energy
C=CCCNCCC=O,0
C1CCN2CCC2OC1,6 ± 3
C=CCCOC1CCN1,76 ± 3
C=CCCOC1[CH-]C[NH2+]1,323 ± 3

isomer,energy
O=C(O)/C=C/CS,0
C=CC(S)=C(O)O,75 ± 2
OC(O)=C/C=C/S,92 ± 2
OC(O)C1=CCS1,120 ± 2
OC(O)=C=CCS,188 ± 2
OC(=[OH+])/C=C/C[S-],256 ± 9

isomer,energy
C=CC(C)(O)/C(C)=C\N,0
C/C(=C/N)[C@]1(C)O[C@H]1C,16 ± 3
C[C@H]1[C@](C)(O)[C@@]1(C)C=N,20 ± 3

isomer,energy
C/N=C/NC=O,0
C/N=C/N=C/O,48 ± 2
CN1C=NC1O,128 ± 2

isomer,energy
CN(C)C1=NC(Br)C1,0
C=NC(=C)N(C)CBr,12 ± 2
C=C(/N=C/Br)N(C)C,30 ± 2
C=C1[N-]C(Br)[N+]1(C)C,166 ± 3

isomer,energy
CC(/C=C\F)C(N)=O,0
C[C@H]1C=CO[C@@]1(N)F,21 ± 2
CC(CC=O)C(=N)F,21 ± 2
CC(/C=C\O)C(=N)F,50 ± 2
CC(N)(F)/C=C\C=O,54 ± 2
C[C@H]1[C@H](C=O)[C@@]1(N)F,89 ± 3

isomer,energy
O=CC1COCC(=O)O1,0
O=C1COCC(=O)OC1,6 ± 2
O=C1COC=C(CO)O1,18 ± 2
O=C1COC2(COC2)O1,45 ± 2
O=C1COCC2(CO2)O1,67 ± 2
OC1=COCC2(CO2)O1,151 ± 2
O=C(O)CO/C=C1/CO1,153 ± 2

isomer,energy
CC[C@H]1CC[C@](C)(S)N1C,0
C=C(CC)N(C)C(C)(C)S,89 ± 3
CN(C(C)(C)S)C1(C)CC1,111 ± 3
CC/C(C)=[N+](\C)C(C)(C)[S-],147 ± 3

isomer,energy
CO[C@H]1CO[C@H](N)C1=O,0
COC1=C(O)C(N)OC1,13 ± 3
COC1(N)COC=C1O,31 ± 3
CO/C(CO)=C(\O)C=N,33 ± 3